Calculated reactions and barriers (gas phase, no zero-point energy; products apart; from a machine-learned potential, ±0.6 kcal/mol)

N[C:1]1([S:2]CO)C=[CH:3]1 → N[C:1]1=C[CH:3]1[S:2]CO ([1,3] shift of a group): broken C1–S2; formed S2–C3; Ea = 36 kcal/mol, energy change -4 kcal/mol

N[C:1]1([S:2][CH2:3]O)C=[CH:4]1 → N[C:1]1=C[CH2:4]1.O[CH:3]=[S:2] (fragmentation): broken C1–S2, C3–H5; formed C4–H5; Ea = 40 kcal/mol, energy change 8 kcal/mol

NC1(SC[OH:1])[CH:2]=[CH:3]1 → N[C@@]12SC[O:1][C@@H:3]1[CH2:2]2 (rearrangement): broken O1–H4; formed O1–C3, C2–H4; Ea = 50 kcal/mol, energy change -29 kcal/mol

NC1([S:1][CH2:2][OH:3])C=C1 → NC1([SH:1])C=C1.[CH2:2]=[O:3] (loss of formaldehyde): broken S1–C2, O3–H4; formed S1–H4; Ea = 55 kcal/mol, energy change 22 kcal/mol

C(=C1\COC[Si@H:2]2C[C@@H:3]12)/[OH:1] → C(C1=[CH:3]C[SiH2:2]COC1)=[O:1] (rearrangement): broken O1–H4, Si2–C3; formed Si2–H4; Ea = 37 kcal/mol, energy change -20 kcal/mol

C(=C1\COC[Si@@H]2[CH2:2][C@H:3]12)/[OH:1] → C(C1=[CH:3][SiH]([CH3:2])COC1)=[O:1] (rearrangement): broken O1–H4, C2–C3; formed C2–H4; Ea = 39 kcal/mol, energy change -32 kcal/mol

O/[CH:1]=C1/CO[CH2:2][Si@@H:3]2C[C@H:4]12 → O[CH2:1]C1=[CH:4]C[SiH:3]=[CH:2]OC1 (rearrangement): broken C2–H5, Si3–C4; formed C1–H5; Ea = 47 kcal/mol, energy change 12 kcal/mol

O/[CH:1]=C1\[C@@H]2C[Si@@H]2[CH2:4][O:3][CH2:2]1 → O[CH2:1]C([C@@H]1C[Si@@H]1[CH:4]=[O:3])=[CH2:2] (rearrangement): broken C2–O3, C4–H5; formed C1–H5; Ea = 61 kcal/mol, energy change 6 kcal/mol